Easiest reactions found, calculated (electronic energies, gas phase; products apart; closed-shell steps only; ±3 kJ/mol)

# C=C=NC1(C)OCCC1=O

| product | barrier (kJ/mol) | reaction energy (kJ/mol) | kind |
|---|---|---|---|
| CC1=C(OCC#N)CCO1 | 116 | -1 | [3,3] sigmatropic shift |
| C=C1OCCC1=O.CC#N | 120 | -28 |  |
| C=C/N=C(/C)C(=O)CC=O | 188 | -2 |  |
| C=C=NC(=C)C(=O)CCO | 299 | 51 |  |
| C=C=NC(C)(O)C(=O)C=C | 316 | 29 |  |

# C=C=C[C@]1(C)CNC[C@@]1(C)N

| product | barrier (kJ/mol) | reaction energy (kJ/mol) | kind |
|---|---|---|---|
| C=C=CC(C)CNCC(C)=N | 380 | 41 |  |
| C=C=CC(C)(CNC)C(C)=N | 408 | 36 |  |

# C/N=C1\CC[BH-]1[NH+](C)SNC

| product | barrier (kJ/mol) | reaction energy (kJ/mol) | kind |
|---|---|---|---|
| C/N=C\CCBN(C)SNC | 176 | -98 |  |

# N/C(O)=C1\COCSC1

| product | barrier (kJ/mol) | reaction energy (kJ/mol) | kind |
|---|---|---|---|
| C=C(COCS)C(N)=O | 121 | -25 |  |